Loss of acetaldehyde: 10 computed examples (gas phase, no zero-point energy; products apart; closed-shell steps only; from a machine-learned potential, ±3 kJ/mol)

barrier, reaction energy in kJ/mol
- CC(O)N(C)C#CF → CC=O.CN=C=CF: 124, -36
- CC(O)N(C)C#CF → CC=O.CNC#CF: 195, 64
- CC(O)N/C(O)=C(\O)F → CC=O.N/C(O)=C(\O)F: 204, 53
- CCOC(N)(C#N)ON → CC=O.N=C=C(N)ON: 250, 185
- CC(Br)=C=COC(C)F → C#CC(C)(F)Br.CC=O: 252, 79
- COC(C)OCS → CC=O.COCS: 320, 48
- CC(O)C#C[SiH2]S → C#C[SiH2]S.CC=O: 327, 67
- CC(=O)C(C)C(C)(C)Cl → C=CC(C)(C)Cl.CC=O: 363, 126
- CC[C@](CCl)([C@@H](C)O)[C@@H](C)[SiH3] → CC=O.CC[C@@H](CCl)[C@@H](C)[SiH3]: 367, 39
- C[C@@H](N[C@@H](N)O)[C@H](C)O → CC=O.CCNC(N)O: 397, 64